[1,6] hydrogen shift, calculated reaction energy and barrier (electronic energies, gas phase; closed-shell steps only; machine-learned potential)

(reaction energy, barrier; kcal/mol)
C#CC(/N=C\P)=C(\C)N>>C=C=C([N-]C=P)C(C)=[NH2+]  +19.1 ± 0.7  28.9 ± 0.6
C=C(C#CNC)CCO>>C=[NH+][C-]=C=C(C)CCO  +38.0 ± 0.6  72.3 ± 0.8
COC(=O)CN(C#[NH+])[BH-](C)C>>C/[O+]=C(\O)CN(C#N)[BH-](C)C  +27.4 ± 0.8  29.9 ± 0.8
C=C(N)C#C/C(N)=C\C>>C/C=C(/[NH-])C#CC(C)=[NH2+]  +44.8 ± 2.1  63.9 ± 0.6
COC1=NSC(C)=CC1C>>COC1=C(C)CC(C)=S=N1  +28.8 ± 0.7  73.4 ± 2.1
COC(=O)C1C/C1=C\S>>COC(=[OH+])C1C/C1=C\[S-]  +42.6 ± 0.7  43.1 ± 0.6
ClC1=C=NCC=N1>>ClC1=NCC=N[C]1  -0.9 ± 0.5  39.6 ± 0.6
O=C(C#CC1CO1)N=S>>[O-]C(=C=C=C1CO1)N=[SH+]  +30.2 ± 2.1  43.9 ± 2.1